[1,5] hydrogen shift: 15 computed examples (electronic energies, gas phase; closed-shell steps only; machine-learned potential)

(barrier, reaction energy; kcal/mol)
C=C(C)C(=O)C(C)C=S>>CC(C)=C([O-])C(C)C#[S+]  56.2 ± 2.1  49.2 ± 2.1
CC(=C=N)/C=C/CC(Cl)N=N>>C/C(C#N)=C/CCC(Cl)N=N  40.8 ± 0.8  -24.7 ± 0.8
CC1=C=CSN=C1CF>>CC1=C(CF)NSC#C1  79.3 ± 0.7  31.4 ± 0.6
CC1=C(C#CCl)C(C)(O)CO1>>C=C1OCC(C)(O)C1=C=CCl  49.4 ± 0.8  1.9 ± 0.8
CCC#C[C@@]1(N)C[C@H]1O>>CC=C=[C-][C@@]1([NH3+])C[C@H]1O  60.1 ± 0.6  56.0 ± 0.6
CO/C(Br)=C(/O)BNN>>COC(Br)/C(O)=[BH-]/[NH+]=N  66.7 ± 2.1  26.1 ± 2.1
CBNOC(=C=O)/C=C\C>>C=C/C=C(\C=O)ONBC  28.2 ± 0.7  -10.1 ± 0.7
C/C(C=O)=C(\F)CF>>CC(=C/O)/C(F)=C/F  32.5 ± 0.6  6.9 ± 0.6
C=NC/C(Cl)=C(\O)NC>>C=[NH+]C/C(Cl)=C(\[O-])NC  20.2 ± 0.6  18.8 ± 0.7
CC#C/C(N)=N/O>>C=C=C=C([NH3+])[N-]O  70.1 ± 0.5  63.2 ± 0.5
C#C/C(C=N)=C(\O)CF>>C=C=C(C=N)C(=O)CF  37.1 ± 0.7  -4.4 ± 0.6
C=C(F)/C(=C\O)CCC>>CCC/C(C=O)=C(/C)F  24.8 ± 0.6  -9.6 ± 0.6
CCC1=C(CF)CC(C)C=N1>>CCC1=NC=C(C)CC1CF  43.1 ± 0.8  -3.4 ± 0.8
CC1(C)SCC=C1C(F)=S>>CC1(C)SC=C/C1=C(/F)S  59.2 ± 0.7  5.0 ± 0.7
C=C=C(SC=O)/C(C)=N/O>>C#C/C(SC=O)=C(/C)NO  50.1 ± 0.7  12.3 ± 0.7